Computed reactions and their energies (electronic energies, gas phase; relative to separate molecules; ±0.8 kcal/mol)

From C/C=N/CC=O.O=NC1OC1=S

| product | reaction energy (kcal/mol) |
|---|---|
| C[C@@H](/N=C\C=O)ON[C@@H]1OC1=S | -24.9 |
| C/C=N/C=C\O[C@@]1(S)O[C@H]1N=O | -8.5 |


From CC1C=CC=N1.O=C1N=C1Cl

| product | reaction energy (kcal/mol) |
|---|---|
| C[C@@H]1N=C[C@@H]2[C@H]1[C@]2(Cl)N=C=O | -49.5 |
| CC1=N[C@@H]([C@]2(Cl)NC2=O)C=C1 | -30.6 |
| CC1=N[C@@H](N2C(=O)[C@H]2Cl)C=C1 | -24.7 |